Calculated reaction path (gas phase, electronic energies; from a machine-learned potential, ±0.6 kcal/mol)

CC[C@@](O)(CN)[C@@H](C)N → C=CC(O)(CC)CN.N (loss of ammonia)

25
reactant, positions in Å
C 1.1 -1.0 -2.3
C 0.8 0.2 -1.3
C -0.2 -0.2 -0.2
O -1.4 -0.8 -0.8
C 0.4 -1.3 0.7
N -0.6 -1.8 1.6
C -0.7 1.0 0.6
C 0.5 1.8 1.3
N -1.4 1.9 -0.3
H 1.7 -0.6 -3.1
H 0.2 -1.4 -2.7
H 1.6 -1.8 -1.8
H 1.7 0.5 -0.8
H 0.3 1.0 -1.8
H -1.8 -1.3 -0.1
H 0.7 -2.1 0.1
H 1.3 -0.9 1.3
H -0.8 -1.3 2.5
H -0.4 -2.8 2.0
H -1.3 0.6 1.4
H 1.1 2.2 0.6
H 0.1 2.6 1.9
H 1.0 1.1 2.0
H -1.8 2.7 0.3
H -2.1 1.4 -0.7

25
transition state, 69.3 kcal/mol above the reactant
C 1.2 -1.1 -2.1
C 0.8 0.1 -1.2
C -0.2 -0.2 -0.1
O -1.4 -0.6 -0.8
C 0.3 -1.4 0.8
N -0.8 -1.7 1.7
C -0.5 1.0 0.7
C 0.6 1.8 1.2
N -1.2 2.1 -0.2
H 1.8 -0.8 -2.9
H 0.3 -1.6 -2.5
H 1.8 -1.9 -1.5
H 1.7 0.5 -0.7
H 0.4 0.9 -1.8
H -1.9 -1.1 -0.1
H 0.5 -2.2 0.2
H 1.2 -1.0 1.3
H -0.8 -1.1 2.5
H -0.7 -2.7 2.0
H -1.3 0.7 1.4
H -0.2 2.6 -0.1
H 0.4 2.3 2.2
H 1.6 1.3 1.3
H -1.9 2.6 0.3
H -1.5 1.7 -1.1

25
product, 12.7 kcal/mol relative to the reactant
C 1.2 -0.7 -2.1
C 1.1 0.3 -0.9
C 0.1 -0.2 0.2
O -1.2 -0.4 -0.4
C 0.6 -1.5 0.8
N -0.5 -2.0 1.7
C 0.0 0.9 1.2
C 0.6 0.9 2.4
N -2.0 2.5 -1.3
H 1.8 -0.2 -2.9
H 0.2 -0.9 -2.5
H 1.7 -1.6 -1.8
H 2.0 0.5 -0.5
H 0.7 1.2 -1.3
H -1.6 -1.0 0.2
H 0.7 -2.2 -0.0
H 1.5 -1.4 1.3
H -0.5 -1.5 2.5
H -0.4 -3.0 1.9
H -0.6 1.7 0.9
H -2.1 2.6 -2.3
H 0.5 1.8 3.1
H 1.2 0.1 2.8
H -2.9 2.8 -0.9
H -1.9 1.5 -1.2

Changing bonds at start, saddle and product (Å; atoms numbered as listed): C7–N9 1.46, 1.54, 3.59; C8–H21 1.09, 1.71, 5.70; N9–H21 2.66, 1.16, 1.01